Loss of ammonia: 10 computed examples (gas phase, no zero-point energy; products apart; closed-shell steps only; ±2 kJ/mol)

reaction energy in kJ/mol
CCC(N)NS | CC/C=N\S.N | 46
CC#CC1=N[Si@@H](Br)[C@H](N)CC1 | CC#CC1=N[SiH](Br)C=CC1.N | 44
NC1NO/C1=C\O | N.O=CC1=CNO1 | 55
CCCSCC(N)(O)C#CF | CCCSCC(=O)C#CF.N | 33
CCC1=C(SN)C(=S)CC1 | CCC1=CCC(=S)C1=S.N | 45
CC(C)(N)OCCCl | C=C(C)OCCCl.N | 72
CCC(N)NS | C/C=C/NS.N | 71
C=NC(C)(C)CC(N)COC | C=NC(C)(C)C/C=C/OC.N | 51
CCOC(N)(O)CC#N | CCOC(=O)CC#N.N | -1
CNCCC(C)CN | C=C(C)CCNC.N | 49